Computed reactant, transition state and product (gas phase, electronic energies; machine-learned potential, ±2 kJ/mol)

C#CCC(C)(Cl)OC → C#CCC(=C)OC.Cl (loss of hydrogen chloride)

Reactant (Å):
C 0.2 -3.2 1.0
C 0.2 -2.3 0.2
C 0.2 -1.3 -0.8
C -0.3 0.1 -0.3
C -0.2 1.2 -1.4
Cl -2.1 -0.1 0.1
O 0.4 0.4 0.8
C 0.2 1.6 1.5
H 0.1 -4.0 1.7
H 1.3 -1.1 -1.1
H -0.3 -1.5 -1.7
H 0.8 1.3 -1.6
H -0.7 2.1 -1.0
H -0.7 0.8 -2.3
H 0.7 1.6 2.4
H -0.9 1.7 1.7
H 0.4 2.5 0.9

Transition state (Å), 144 kJ/mol above it:
C 0.6 -3.2 0.9
C 0.3 -2.4 0.1
C 0.0 -1.3 -0.9
C 0.2 0.1 -0.4
C -0.0 1.2 -1.3
Cl -2.8 0.8 -0.0
O 0.4 0.2 0.9
C 0.3 1.5 1.5
H 0.8 -4.0 1.5
H 0.5 -1.4 -1.8
H -1.1 -1.3 -1.1
H 0.4 2.1 -1.0
H -1.2 1.3 -1.0
H 0.1 0.9 -2.3
H 0.5 1.3 2.6
H -0.7 1.8 1.3
H 1.0 2.2 1.1

Product (Å), at 59 kJ/mol:
C 1.6 -3.1 0.3
C 0.8 -2.3 -0.1
C -0.2 -1.4 -0.7
C 0.0 0.0 -0.2
C 0.3 1.0 -1.1
Cl -3.2 1.4 -0.8
O -0.1 0.2 1.1
C 0.1 1.5 1.6
H 2.3 -3.8 0.7
H -0.2 -1.4 -1.7
H -1.2 -1.7 -0.3
H 0.5 2.0 -0.8
H -1.9 1.2 -1.0
H 0.5 0.8 -2.1
H -0.1 1.4 2.7
H -0.6 2.2 1.2
H 1.1 1.8 1.5

Changing bonds at start, saddle and product (Å; atoms numbered as listed): C4–Cl6 1.83, 3.07, 3.55; C5–H13 1.09, 1.17, 2.28; Cl6–H13 2.85, 1.96, 1.29